Easiest reactions found, calculated (gas phase, no zero-point energy; products apart; closed-shell steps only; from a machine-learned potential)

reactant: CN(C)C(F)CB(O)O
product: C=CF.CN(C)B(O)O
barrier: 207 ± 3 kJ/mol
reaction energy: +47 ± 3 kJ/mol

reactant: CN(C)C(F)CB(O)O
product: CC(F)N(C)CB(O)O
barrier: 362 ± 3 kJ/mol
reaction energy: +15 ± 3 kJ/mol

* * *

reactant: FC(Cc1ccc(Cl)cc1)C1CC1
product: C=CCC(F)Cc1ccc(Cl)cc1
barrier: 302 ± 9 kJ/mol
reaction energy: -21 ± 4 kJ/mol

reactant: FC(Cc1ccc(Cl)cc1)C1CC1
product: C=C(C)C(F)Cc1ccc(Cl)cc1
barrier: 304 ± 9 kJ/mol
reaction energy: -28 ± 4 kJ/mol

* * *

reactant: C[Si](C)(C)CCF
product: C=C.C[Si](C)(C)F
barrier: 162 ± 2 kJ/mol
reaction energy: -92 ± 2 kJ/mol

reactant: C[Si](C)(C)CCF
product: C=C[Si](C)(C)C.F
barrier: 247 ± 2 kJ/mol
reaction energy: +58 ± 2 kJ/mol

reactant: C[Si](C)(C)CCF
product: C.C[Si](C)=CCF
barrier: 375 ± 2 kJ/mol
reaction energy: +208 ± 2 kJ/mol

reactant: C[Si](C)(C)CCF
product: C=[Si](C)C.CCF
barrier: 390 ± 2 kJ/mol
reaction energy: +217 ± 2 kJ/mol

reactant: C[Si](C)(C)CCF
product: C.C=[Si](C)CCF
barrier: 401 ± 2 kJ/mol
reaction energy: +219 ± 2 kJ/mol

* * *

reactant: CC(=O)OC(F)Cc1ccc(Cl)cc1
product: CC(=O)O.F/C=C\c1ccc(Cl)cc1
barrier: 228 ± 4 kJ/mol
reaction energy: +83 ± 4 kJ/mol

reactant: CC(=O)OC(F)Cc1ccc(Cl)cc1
product: CC(=O)O.F/C=C/c1ccc(Cl)cc1
barrier: 230 ± 4 kJ/mol
reaction energy: +87 ± 4 kJ/mol

reactant: CC(=O)OC(F)Cc1ccc(Cl)cc1
product: C[C@@H]1O[C@@H](F)C=C2C=CC(Cl)=C[C@H]2O1
barrier: 339 ± 4 kJ/mol
reaction energy: +200 ± 4 kJ/mol

* * *

reactant: OB(O)C(F)CC1CCC1
product: F/C=C/C1CCC1.OBO
barrier: 299 ± 3 kJ/mol
reaction energy: +141 ± 3 kJ/mol

reactant: OB(O)C(F)CC1CCC1
product: C=C(CC)CC(F)B(O)O
barrier: 363 ± 9 kJ/mol
reaction energy: -21 ± 3 kJ/mol

reactant: OB(O)C(F)CC1CCC1
product: CCC/C=C/C(F)B(O)O
barrier: 401 ± 3 kJ/mol
reaction energy: -10 ± 3 kJ/mol

* * *

reactant: CC(=O)CCC(F)CN
product: C/C(O)=C\CC(F)CN
barrier: 296 ± 3 kJ/mol
reaction energy: +51 ± 3 kJ/mol

reactant: CC(=O)CCC(F)CN
product: C/C(O)=C/CC(F)CN
barrier: 306 ± 3 kJ/mol
reaction energy: +42 ± 3 kJ/mol

reactant: CC(=O)CCC(F)CN
product: CCC(F)CNC(C)=O
barrier: 307 ± 3 kJ/mol
reaction energy: -59 ± 3 kJ/mol

reactant: CC(=O)CCC(F)CN
product: C=CC(F)CN.C[C]O
barrier: 368 ± 3 kJ/mol
reaction energy: +348 ± 3 kJ/mol

reactant: CC(=O)CCC(F)CN
product: CC[C@@H](F)[C@H](N)C(C)=O
barrier: 424 ± 3 kJ/mol
reaction energy: +4 ± 3 kJ/mol

reactant: CC(=O)CCC(F)CN
product: CCCC(F)CN.[C-]#[O+]
barrier: 448 ± 9 kJ/mol
reaction energy: +31 ± 3 kJ/mol